Calculated relative energies of isomers, kcal/mol (gas phase, electronic energies; best shapes found; machine-learned potential, ±0.6 kcal/mol)

| isomer | energy |
|---|---|
| C[C@@H]1[C@@H](F)CP[Si@@H]1C | 0 |
| CC[C@@H]1[SiH2]PC[C@@H]1F | 11 |
| C[SiH2]P1C[C@@H](F)[C@H]1C | 20 |
| C=CC(F)CP[SiH2]C | 29 |

| isomer | energy |
|---|---|
| CS(=O)(=O)CC(=N)OCB(O)O | 0 |
| CS(=O)(O)=CC(=N)OCB(O)O | 42 |
| CS1(=O)(O)CC(=N)OC1B(O)O | 46 |
| C=S(=O)(O)CC(=N)OCB(O)O | 49 |

| isomer | energy |
|---|---|
| CNC(=N)C(C)S | 0 |
| CN/C(N)=C(/C)S | 9 |
| C[N-]/C([NH3+])=C(/C)S | 55 |

| isomer | energy |
|---|---|
| CC(=O)NC[SiH3] | 0 |
| CC1N[SiH2]CO1 | 1 |
| CC(=N)OC[SiH3] | 18 |